[R]CC(=O)Cl with formic acid (addition): computed barriers against R (electronic energies, gas phase; relative to separate molecules; lowest routes found; ±3 kJ/mol)

R = cyanomethyl: N#CCCC(=O)Cl.O=CO → N#CCCC(O)(Cl)OC=O

| R | barrier (kJ/mol) | reaction energy (kJ/mol) |
|---|---|---|
| 4-fluorophenyl | 60 | -13 |
| formyl | 61 | -13 |
| chloromethyl | 62 | -10 |
| cyanomethyl | 67 | -5 |
| acetoxy | 69 | -6 |
| 2-hydroxyethyl | 69 | -3 |
| benzyl | 71 | 0 |
| allyl | 72 | -9 |
| H | 74 | -10 |
| cyclobutyl | 76 | -1 |
| carboxy | 77 | -6 |
| dimethylphosphino | 82 | 2 |
| tert-butyl | 83 | 4 |
| difluoromethyl | 86 | 3 |
| dihydroxyboryl | 103 | 21 |